Computed barriers and reaction energies (gas phase, no zero-point energy; reactants and products apart; closed-shell steps only; from a machine-learned potential)

reactant: CC[O:1][NH:2][C:3](CC)(CN)[CH3:4]
product: CC[O:1][C:3](CC)(CN)[NH:2][CH3:4]
bonds: broken O1–N2, C3–C4; formed O1–C3, N2–C4
barrier: 325 ± 3 kJ/mol
reaction energy: -110 ± 3 kJ/mol

reactant: CC[O:1][NH:2][C:3](C)(CN)[CH2:4]C
product: CC[O:1][C:3](C)(CN)[NH:2][CH2:4]C
bonds: broken O1–N2, C3–C4; formed O1–C3, N2–C4
barrier: 330 ± 3 kJ/mol
reaction energy: -127 ± 3 kJ/mol

reactant: CCO[NH:1][C:2](C)(CN)[CH2:3]C
product: CCO/[N:1]=[C:2](/C)CN.C[CH3:3]
bonds: broken N1–H4, C2–C3; formed C3–H4
barrier: 409 ± 3 kJ/mol
reaction energy: 35 ± 3 kJ/mol

reactant: CC(=[O:1])[C@@:2]1(F)[C@H](Cl)C[NH:4][CH2:3]1
product: C/C([OH:1])=[C:2](\F)C(Cl)C[N:4]=[CH2:3]
bonds: broken C2–C3, N4–H5; formed O1–H5
barrier: 203 ± 3 kJ/mol
reaction energy: 106 ± 3 kJ/mol

reactant: CC(=O)[C@@:1]1([F:2])[C@H](Cl)CN[CH2:3]1
product: CC(=O)[C:1]1=[CH:3]NCC1Cl.[FH:2]
bonds: broken C1–F2, C3–H4; formed F2–H4
barrier: 268 ± 3 kJ/mol
reaction energy: 9 ± 3 kJ/mol

reactant: CC(=O)[C@]1(F)CN[CH2:1][C@H:2]1[Cl:3]
product: CC(=O)C1(F)CN[CH:1]=[CH:2]1.[ClH:3]
bonds: broken C1–H4, C2–Cl3; formed Cl3–H4
barrier: 293 ± 3 kJ/mol
reaction energy: 49 ± 3 kJ/mol

reactant: F[C@@]1(C([CH3:1])=[O:2])CNC[C@H]1Cl
product: F[C@@]1(C(=[CH2:1])[OH:2])CNC[C@H]1Cl
bonds: broken C1–H3; formed O2–H3
barrier: 299 ± 3 kJ/mol
reaction energy: 52 ± 3 kJ/mol

reactant: C[C:1]([C@]1(F)C[NH:3]C[C@H]1Cl)=[O:2]
product: C[C@:1]1([OH:2])[C@]2(F)C[N:3]1C[C@H]2Cl
bonds: broken N3–H4; formed C1–N3, O2–H4
barrier: 381 ± 3 kJ/mol
reaction energy: 100 ± 3 kJ/mol

reactant: [O+](=[O:3])[O-:4].c1cc(CC2CO2)[cH:1][cH:2]c1
product: C1=C[C@H:2]2[C@@H:1](C(C[C@H]3CO3)=C1)[O:3]O[O:4]2
bonds: formed C1–O3, C2–O4
barrier: 50 ± 2 kJ/mol
reaction energy: -97 ± 3 kJ/mol

reactant: [O+](=[O:2])[O-:3].c1ccc(C[CH:1]2CO2)cc1
product: c1ccc(C[C:1]2([O:2]O[OH:3])CO2)cc1
bonds: broken C1–H4; formed C1–O2, H4–O3
barrier: 99 ± 9 kJ/mol
reaction energy: -208 ± 2 kJ/mol

reactant: [O+](=[O:2])[O-:3].c1cc[cH:1]c(CC2CO2)c1
product: c1cc[c:1]([O:2]O[OH:3])c(CC2CO2)c1
bonds: broken C1–H4; formed C1–O2, H4–O3
barrier: 132 ± 9 kJ/mol
reaction energy: -201 ± 2 kJ/mol

reactant: [O+](=[O:2])[O-:3].c1cc(CC2CO2)c[cH:1]c1
product: c1cc(CC2CO2)c[c:1]([O:2]O[OH:3])c1
bonds: broken C1–H4; formed C1–O2, H4–O3
barrier: 138 ± 9 kJ/mol
reaction energy: -188 ± 2 kJ/mol

reactant: [O+](=[O:3])[O-:4].c1ccc(C[CH:2]2O[CH2:1]2)cc1
product: c1ccc(C[CH:2]2O[CH2:1][O:3]O[O:4]2)cc1
bonds: broken C1–C2; formed C1–O3, C2–O4
barrier: 174 ± 2 kJ/mol
reaction energy: -263 ± 2 kJ/mol